Isomers by computed energy, kJ/mol (electronic energies, gas phase; best shapes found; from a machine-learned potential, ±2 kJ/mol)

| isomer | energy |
|---|---|
| C[C@@H]1CCC(=O)[C@@H]1N | 0 |
| NCC1CCC(=O)C1 | 9 |
| CC[C@H]1CC(=O)[C@@H]1N | 80 |
| N[C@@H]1[C@H]2CC[C@]1(O)C2 | 97 |
| C=C(O)CC/C=C/N | 109 |
| [NH3+][CH-]C1C=C(O)CC1 | 321 |

| isomer | energy |
|---|---|
| BS/C=N/CC | 0 |
| [BH3-][S+](C#N)CC | 94 |
| [BH3-][S+]=C=NCC | 95 |
| [BH3-]/[S+]=C\N=C\C | 117 |

| isomer | energy |
|---|---|
| O/N=C/CPO | 0 |
| C=CN(O)PO | 27 |
| ON/C=C\PO | 58 |

| isomer | energy |
|---|---|
| C=C1NC(=O)[C@H]2CCC[C@@H]12 | 0 |
| C#C[C@@H]1CCC[C@@H]1C(N)=O | 142 |
| C#C[C@@H]1CCC[C@@H]1C(=N)O | 192 |

| isomer | energy |
|---|---|
| CC(=N)OC(C)N=N | 0 |
| C=CN(N)NC(C)=O | 51 |
| C=C(N)OC(C)N=N | 58 |
| C=C1NN(N)C(C)O1 | 86 |

| isomer | energy |
|---|---|
| B/C(C)=C\CC | 0 |
| BCC/C=C/C | 17 |
| BC(C)C1CC1 | 56 |

| isomer | energy |
|---|---|
| CCSC(N)(N)C(N)=S | 0 |
| CCSC(N)(N)C(=N)S | 50 |
| CCS[C@@]1(N)N[C@]1(N)S | 126 |
| CCS[C@@]1(N)N[C@]1([NH3+])[S-] | 163 |

| isomer | energy |
|---|---|
| CC(=N)C(O)(CO)C(=O)Cl | 0 |
| C=C(N)C(O)(CO)C(=O)Cl | 27 |
| C[C@@]1(N)OC[C@@]1(O)C(=O)Cl | 39 |

| isomer | energy |
|---|---|
| C[C@@H]1SCN[C@@]1(C)N | 0 |
| C=N[C@@](C)(N)[C@H](C)S | 66 |
| CC(S)C1(C)NCN1 | 113 |
| C=NC(C)([NH3+])[C-](C)S | 323 |

| isomer | energy |
|---|---|
| CC1=COC(C)(C)C1C | 0 |
| C=C1C[C@@H](O)[C@H](C)[C@@H]1C | 9 |
| C=C(C)[C@@H](C)[C@@H](C)C=O | 33 |
| C=C1COC[C@H](C)[C@@H]1C | 34 |
| C/C=C\OC/C(C)=C\C | 105 |